[R][SiH2]Cl with 2-methoxybutadiene (addition): computed barriers against R (gas phase, electronic energies; relative to separate molecules; lowest routes found; from a machine-learned potential, ±3 kJ/mol)

R = trifluoromethoxy: C=CC(=C)OC.FC(F)(F)O[SiH2]Cl → CO/C(C)=C/C[SiH](Cl)OC(F)(F)F

| R | barrier relative to R = H (kJ/mol) | reaction energy (kJ/mol) |
|---|---|---|
| methylsulfinyl | -38 | -131 |
| formyl | -14 | -126 |
| cyanomethyl | -4 | -148 |
| 4-fluorophenyl | -2 | -136 |
| fluoro | -2 | -140 |
| trifluoromethoxy | -1 | -145 |
| H | 0 | -135 |
| 2-thienyl | 0 | -138 |
| methoxy | 0 | -139 |
| 4-pyridyl | 1 | -130 |
| ethyl | 8 | -133 |
| aminomethyl | 11 | -134 |
(R = H: 138 kJ/mol)